Calculated reactions, lowest barriers found (gas phase, no zero-point energy; products apart; closed-shell steps only; from a machine-learned potential, ±0.6 kcal/mol)

From C[C@@H](Br)C[C@](C)(Cl)CN
1. C/C(=C/C(C)Br)CN.Cl; barrier 48.6 kcal/mol, reaction energy +19.2 kcal/mol
2. C=C(CN)CC(C)Br.Cl; barrier 48.7 kcal/mol, reaction energy +21.1 kcal/mol
3. C/C(=C\C(C)Br)CN.Cl; barrier 50.4 kcal/mol, reaction energy +19.1 kcal/mol
4. Br.C/C=C/C(C)(Cl)CN; barrier 50.8 kcal/mol, reaction energy +19.9 kcal/mol
5. C/C(=C\N)CC(C)Br.Cl; barrier 55.3 kcal/mol, reaction energy +14.3 kcal/mol
6. Br.C=CCC(C)(Cl)CN; barrier 55.6 kcal/mol, reaction energy +22.6 kcal/mol
7. C[C@@H](Br)[C@@](C)(CN)CCl; barrier 76.0 kcal/mol, reaction energy +4.4 kcal/mol


From COC(O)(CN)NN
1. COC(=O)CN.NN; barrier 46.0 kcal/mol, reaction energy +2.1 kcal/mol
2. CO.NC/C(O)=N\N; barrier 47.9 kcal/mol, reaction energy +11.4 kcal/mol
3. CO/C(CN)=N/N.O; barrier 53.6 kcal/mol, reaction energy +7.4 kcal/mol
4. CNNC(O)(O)CN; barrier 75.3 kcal/mol, reaction energy -7.5 kcal/mol


From CC/N=C(\F)N(CC)CO
1. C=O.CC/N=C(\F)NCC; barrier 23.0 kcal/mol, reaction energy +19.9 kcal/mol
2. C=C.CCN/C(F)=N/CO; barrier 56.9 kcal/mol, reaction energy +24.7 kcal/mol
3. C=C.CCN/C(F)=N\CO; barrier 61.6 kcal/mol, reaction energy +30.1 kcal/mol
4. CCN(CC)/C(F)=N/CO; barrier 80.3 kcal/mol, reaction energy +4.9 kcal/mol
5. C=C.CC/N=C(\F)NCO; barrier 81.6 kcal/mol, reaction energy +21.4 kcal/mol